Computed reactions, easiest found (gas phase, electronic energies; reactants and products apart; closed-shell steps only; machine-learned potential)

**C=C(CS)C1=C(Cl)OC1=O**

| product | barrier (kcal/mol) | reaction energy (kcal/mol) | kind |
|---|---|---|---|
| C=C(CS)C(=C=O)C(=O)Cl | 2 ± 1 | -23 ± 1 | ring opening |
| C=C1CSC2(Cl)OC(O)=C12 | 60 ± 1 | 11 ± 1 |  |

---

**CC(C)(N)[C@@H]1COS[C@H]1CO**

| product | barrier (kcal/mol) | reaction energy (kcal/mol) | kind |
|---|---|---|---|
| CC(C)([NH3+])[C-]1COSC1CO | 68 ± 1 | 62 ± 1 | [1,3] hydrogen shift |
| C=O.CC(C)(N)C1COSC1 | 96 ± 1 | 24 ± 1 | loss of formaldehyde |

---

**O=COC1=CS1.[SiH3]CN1CC1**

| product | barrier (kcal/mol) | reaction energy (kcal/mol) | kind |
|---|---|---|---|
| O=CO[C-]1SC1[N+]1(C[SiH3])CC1 | 13 ± 1 | -9 ± 1 | addition |
| C1=C(OCO[SiH2]CN2CC2)S1 | 39 ± 1 | -36 ± 1 | addition |
| O=CO[C-]1C2CN(C[SiH3])C[S+]12 | 52 ± 1 | -32 ± 1 |  |
| O=COC12[CH-][S+]1CN(C[SiH3])C2 | 53 ± 1 | -33 ± 1 |  |

---

**C[C@@H]1C[C@H]2C[C@@H]1[C@@](Cl)(Br)C2**

| product | barrier (kcal/mol) | reaction energy (kcal/mol) | kind |
|---|---|---|---|
| C[C@@H]1C[C@@H]2C=C(Br)[C@H]1C2.Cl | 47 ± 1 | 16 ± 1 | loss of hydrogen chloride |
| Br.C[C@@H]1C[C@@H]2C=C(Cl)[C@H]1C2 | 48 ± 1 | 17 ± 1 | loss of hydrogen bromide |
| C[C@@H]1CC=C[C@](Cl)(Br)[C@H]1C | 117 ± 1 | 1 ± 1 |  |

---

**CC1=CSC1CC(C)C**

| product | barrier (kcal/mol) | reaction energy (kcal/mol) | kind |
|---|---|---|---|
| C/C(C=S)=C\CC(C)C | 26 ± 1 | -5 ± 1 | ring opening |
| C/C(C=S)=C/CC(C)C | 37 ± 1 | -3 ± 1 | ring opening |

---

**COC(C)(C)N(C)C(N)=O**

| product | barrier (kcal/mol) | reaction energy (kcal/mol) | kind |
|---|---|---|---|
| COC(C)(C)N(C)C(=N)O | 46 ± 1 | 17 ± 1 | [1,3] hydrogen shift |
| COC(C)(C)[NH+](C)C(=N)[O-] | 48 ± 1 | 28 ± 1 | [1,3] hydrogen shift |
| C=C(C)OC.CNC(N)=O | 66 ± 1 | 17 ± 1 |  |
| CC(C)=NC(N)=O.COC | 85 ± 1 | 20 ± 1 |  |

---

**CC1(C)C(Cl)=CC1(O)CO**

| product | barrier (kcal/mol) | reaction energy (kcal/mol) | kind |
|---|---|---|---|
| CC(C)=C(Cl)/C=C(/O)CO | 28 ± 1 | -9 ± 1 | ring opening |
| CC(C)=C(Cl)/C=C(\O)CO | 42 ± 1 | -9 ± 1 | ring opening |
| C=C(Cl)C(C)(C)C(=O)CO | 71 ± 1 | -16 ± 1 |  |
| CC1(C)[C@@H](Cl)[C@@H]2OC[C@@]21O | 75 ± 1 | 11 ± 1 |  |

---

**C=C/C(C)=C(\C)C(F)CF**

| product | barrier (kcal/mol) | reaction energy (kcal/mol) | kind |
|---|---|---|---|
| C=C(/C(C)=C\C)C(F)CF | 40 ± 1 | 1 ± 1 | [1,5] hydrogen shift |
| CC1=CC[C@@]1(C)[C@H](F)CF | 48 ± 1 | 5 ± 1 | ring closure (ring of 4) |
| C=C/C(C)=C(C)/C=C/F.F | 62 ± 1 | 9 ± 1 | loss of hydrogen fluoride |
| C=C/C(C)=C(\C)C(=C)F.F | 68 ± 1 | 10 ± 1 | loss of hydrogen fluoride |
| C=CC(=C)/C(C)=C/F.CF | 81 ± 2 | 25 ± 1 | loss of fluoromethane |